Ring closure (ring of 5), calculated (electronic energies, gas phase; closed-shell steps only; from a machine-learned potential)

reaction energy in kcal/mol
C=N/C=C(/Br)N=O | [O-][N+]1=C(Br)C=NC1 | -27 ± 1
CC(C)(CC(=S)Cl)N=N | CC1(C)CC([S-])(Cl)[NH+]=N1 | +3 ± 1
COc1ccc(CC(=N)[O-])cc1 | COC1=CC2NC(=O)CC2=C[CH-]1 | +28 ± 1
C=COC#C/C=C/C | C/C=C/C1=[C-][O+]=CC1 | +18 ± 1
C=C(CC)C(=O)C(N)=O | CCC1=C([O-])C(=O)[NH2+]C1 | +39 ± 1
CCC(=C=C=NN)CO | CCC1(CO)C#C[N-][NH2+]1 | +75 ± 2
C=C([O-])c1ccc(F)cc1 | O=C1CC2C=C1[CH-]C=C2F | +85 ± 1